Computed activation energies (gas phase, no zero-point energy; relative to separate molecules; machine-learned potential)

C/C=C1\CC[CH:1]([CH3:2])[B:3]1C → C/C=C(\CC[CH:1]=[CH2:2])[BH:3]C (rearrangement): broken C1-B3, C2-H4; formed B3-H4; barrier 34.7 ± 0.6 kcal/mol

C/C=C1\CC[CH:1]([CH3:2])[B:3]1C → C/C=C1\CC[CH2:1][CH2:2][B:3]1C (rearrangement): broken C1-B3, C2-H4; formed C1-H4, C2-B3; barrier 51.4 ± 0.6 kcal/mol

C/C=[C:1]1\[CH2:2]CC(C)[B:3]1C → CC=[C:1]=[CH:2]CC(C)[BH:3]C (rearrangement): broken C1-B3, C2-H4; formed B3-H4; barrier 62.5 ± 0.7 kcal/mol

C/C=C1\C[CH2:1][CH:2]([CH3:3])B1C → C/C=C1\C[CH:1]=[CH:2]B1C.[CH4:3] (loss of methane): broken C1-H4, C2-C3; formed C3-H4; barrier 82.2 ± 2.1 kcal/mol

CB1/C(=C/[CH3:1])[CH2:2][CH2:3]C1C → CB(C(C=[CH2:1])=[CH2:2])C(C)[CH3:3] (rearrangement): broken C1-H4, C2-C3; formed C3-H4; barrier 90.2 ± 2.1 kcal/mol

C[C:1](N)=[C:2]=CO.c1c[cH:4]cc[cH:3]1 → C[C@@:1]1(N)/[C:2](=C\O)[C@H:3]2C=C[C@@H:4]1C=C2 ([4+2] cycloaddition): formed C1-C4, C2-C3; barrier 30.8 ± 1.0 kcal/mol

CS[C:3](=O)[C:4]#N.ClC(C=[O:2])=[CH2:1] → CS[C:3](=O)[O:2]/C=C(/Cl)[CH2:1][C:4]#N (two become one): broken C3-C4; formed C1-C4, O2-C3; barrier 46.4 ± 2.1 kcal/mol

CS[C:3](C#N)=[O:4].O=C[C:2](Cl)=[CH2:1] → CS[C@@:3]1(C#N)[C@@:2](Cl)(C=O)[CH2:1][O:4]1 ([2+2] cycloaddition): formed C1-O4, C2-C3; barrier 53.2 ± 2.2 kcal/mol

CSC(C#[N:2])=[O:3].O=CC(Cl)=[CH2:1] → CSC(=C=[N:2]/[CH:1]=C(/Cl)C=O)[OH:3] (addition): broken C1-H4; formed C1-N2, H4-O3; barrier 68.4 ± 0.8 kcal/mol

C=C(Cl)[CH:1]=[O:2].N#CC([S:4][CH3:3])=[O:5] → C=C(Cl)[CH:1]([O:2][CH3:3])[O:5]C(C#N)=[S:4] (two become one): broken C3-S4; formed C1-O5, O2-C3; barrier 69.8 ± 0.8 kcal/mol

CS[C:3](=O)[C:4]#N.ClC(C=[O:2])=[CH2:1] → CS[C:3](=O)[CH2:1]/C(Cl)=C\[O:2][C:4]#N (two become one): broken C3-C4; formed C1-C3, O2-C4; barrier 76.2 ± 0.9 kcal/mol

N#CC(=O)S[CH3:3].O=C[C:2](Cl)=[CH2:1] → N#CC(=O)S[CH2:3][CH2:1][CH:2](Cl)C=O (addition): broken C3-H4; formed C1-C3, C2-H4; barrier 82.2 ± 0.8 kcal/mol

O=C1CC[CH:2]([CH3:1])[O:4]C(=[O:3])S1 → O=C(CC[CH:2]=[CH2:1])SC([OH:3])=[O:4] (rearrangement): broken C1-H5, C2-O4; formed O3-H5; barrier 48.1 ± 0.7 kcal/mol

CC1C[CH2:1][C:2](=O)[S:3]C(=[O:4])O1 → CC(C[CH:1]=[C:2]=O)OC(=[S:3])[OH:4] (rearrangement): broken C1-H5, C2-S3; formed O4-H5; barrier 63.5 ± 0.7 kcal/mol

C[CH:1]1[CH2:2]CC(=O)SC(=O)[O:3]1 → C/[CH:1]=[CH:2]/CC(=O)SC(=O)[OH:3] (rearrangement): broken C1-O3, C2-H4; formed O3-H4; barrier 65.2 ± 0.7 kcal/mol

CC1C[CH2:1]C(=[O:2])SC(=O)O1 → CC1C[CH:1]=C([OH:2])SC(=O)O1 ([1,3] hydrogen shift): broken C1-H3; formed O2-H3; barrier 69.5 ± 0.7 kcal/mol

C[CH:1]1CCC(=O)S[C:2](=O)[O:3]1 → C[C:1](CCC(=O)S[CH:2]=O)=[O:3] (rearrangement): broken C1-H4, C2-O3; formed C2-H4; barrier 73.2 ± 0.7 kcal/mol

C=C[CH:2]1C=C(C#N)[CH2:1]1 → C=C/[CH:2]=C/C(C#N)=[CH2:1] (ring opening): broken C1-C2; barrier 29.1 ± 0.6 kcal/mol

C=C[CH:2]1C=C(C#N)[CH2:1]1 → C=C/[CH:2]=C\C(C#N)=[CH2:1] (ring opening): broken C1-C2; barrier 34.4 ± 0.6 kcal/mol

C=[CH:3][CH:2]1CC(C#N)=[CH:1]1 → C=[C:3]=[CH:2]CC(C#N)=[CH2:1] (rearrangement): broken C1-C2, C3-H4; formed C1-H4; barrier 68.1 ± 2.1 kcal/mol

N#CC1=[CH:1]C([CH:3]=[CH2:4])[CH2:2]1 → N#CC1=[CH:2][C@@H]2[C@H:1]1[CH2:4][CH2:3]2 (rearrangement): broken C2-H5; formed C1-C4, C3-H5; barrier 72.6 ± 0.6 kcal/mol

C=C[CH:1]1C=C(C#[N:2])C1 → C=C[C:1]1=CC(=C=[NH:2])C1 ([1,5] hydrogen shift): broken C1-H3; formed N2-H3; barrier 96.0 ± 0.6 kcal/mol

C#CCC1=C[CH2:2][CH2:1]1 → C#CCC(C=[CH2:2])=[CH2:1] (ring opening): broken C1-C2; barrier 37.0 ± 0.4 kcal/mol

C1=[C:1](C[C:3]#[CH:4])C[CH2:2]1 → C1=[CH:2]C[C:1]12C[C:3]2=[CH2:4] (rearrangement): broken C2-H5; formed C1-C3, C4-H5; barrier 53.8 ± 0.3 kcal/mol

C#C[CH2:3][C:2]1=[CH:1]CC1 → C#C[C@H:3]1[C@H:1]2CC[C@H:2]21 (rearrangement): broken C3-H4; formed C1-C3, C2-H4; barrier 66.5 ± 0.3 kcal/mol

C1C[CH:1]=C1[CH2:2][C:3]#[CH:4] → C1C[CH:1]2C1=[CH:2][CH:3]=[CH:4]2 (rearrangement): broken C2-H5; formed C1-C4, C3-H5; barrier 68.5 ± 0.3 kcal/mol

C#[C:3][CH2:2]C1=C[CH2:1]C1 → C#[CH:3].C1=[CH:1]CC1=[CH2:2] (loss of acetylene): broken C1-H4, C2-C3; formed C3-H4; barrier 82.7 ± 0.4 kcal/mol

CCC#C[C:1](OC)([NH2:2])[OH:3] → CCC#C[C:1](OC)=[O:3].[NH3:2] (loss of ammonia): broken C1-N2, O3-H4; formed N2-H4; barrier 41.4 ± 0.7 kcal/mol

CC[C:1]#C[C:2](N)(O)[O:3][CH3:4] → CC[CH:1]=C=[C:2](N)O.[O:3]=[CH2:4] (loss of formaldehyde): broken C2-O3, C4-H5; formed C1-H5; barrier 46.4 ± 0.7 kcal/mol

CCC#C[C:1](O)([NH2:2])[O:3]C → CCC#C[C:1](O)=[NH:2].C[OH:3] (loss of methanol): broken C1-O3, N2-H4; formed O3-H4; barrier 50.3 ± 0.6 kcal/mol

CCC#C[C:1](OC)([NH2:2])[OH:3] → CCC#C[C:1](OC)=[NH:2].[OH2:3] (loss of water): broken C1-O3, N2-H4; formed O3-H4; barrier 50.9 ± 0.6 kcal/mol

C/C(=[CH:1]\F)[O:2][CH2:3][CH:4](C)O → CC([CH2:1]F)=[O:2].C[C:4](O)=[CH2:3] (fragmentation): broken O2-C3, C4-H5; formed C1-H5; barrier 48.9 ± 0.7 kcal/mol

CC(CO/[C:1](C)=[CH:2]/F)[OH:3] → C[C@@H]1CO[C@:1](C)([CH2:2]F)[O:3]1 (rearrangement): broken O3-H4; formed C1-O3, C2-H4; barrier 53.9 ± 0.6 kcal/mol

C/C(=[CH:1]\F)[O:2][CH2:3]C(C)O → CC([C@H:1](F)[CH2:3][C@@H](C)O)=[O:2] ([1,3] shift of a group): broken O2-C3; formed C1-C3; barrier 68.2 ± 0.6 kcal/mol

C/C(=C\F)OC[CH:1]([CH3:2])[OH:3] → C/C(=C\F)OC[CH:1]=[CH2:2].[OH2:3] (loss of water): broken C1-O3, C2-H4; formed O3-H4; barrier 74.2 ± 0.6 kcal/mol

CC(O)C[O:3]/[C:2](=C/F)[CH3:1] → CC(O)C[OH:3].FC=[C:2]=[CH2:1] (fragmentation): broken C1-H4, C2-O3; formed O3-H4; barrier 83.7 ± 0.6 kcal/mol

C/C(=C\F)OC[CH:1]([CH3:2])[OH:3] → C/C(=C\F)OC[CH:1]=[O:3].[CH4:2] (loss of methane): broken C1-C2, O3-H4; formed C2-H4; barrier 89.5 ± 0.7 kcal/mol

C=C[CH:2]1C=C(C(C)=O)[CH2:1]1 → C=C/[CH:2]=C/C(C(C)=O)=[CH2:1] (ring opening): broken C1-C2; barrier 30.5 ± 0.4 kcal/mol

CC(=O)[C:1]1=C[CH:2]([CH:3]=[CH2:4])C1 → CC(=O)[CH:1]1C=[CH:2]C1.[CH:3]#[CH:4] (loss of acetylene): broken C2-C3, C4-H5; formed C1-H5; barrier 76.5 ± 0.4 kcal/mol

C=C[CH:1]1C=C(C(C)=[O:2])C1 → C=C[C:1]1=C/C(=C(/C)[OH:2])C1 ([1,5] hydrogen shift): broken C1-H3; formed O2-H3; barrier 79.5 ± 0.4 kcal/mol

C=[CH:3]C1CC(C(C)=[O:2])=[CH:1]1 → C=[C:3]1[C@H]2C/C(=C(\C)[OH:2])[C@H:1]21 (rearrangement): broken C3-H4; formed C1-C3, O2-H4; barrier 85.1 ± 0.4 kcal/mol

C[C@H](C[SH:1])[C@H:2](CP)[SiH2:3]N → CC(C[S:1][SiH2:3]N)[CH2:2]CP (rearrangement): broken S1-H4, C2-Si3; formed S1-Si3, C2-H4; barrier 52.8 ± 0.7 kcal/mol

C[C@@H:1]([C@H](CP)[SiH2]N)[CH2:2][SH:3] → C[C:1](C(CP)[SiH2]N)=[CH2:2].[SH2:3] (loss of hydrogen sulfide): broken C1-H4, C2-S3; formed S3-H4; barrier 68.3 ± 0.7 kcal/mol

C[C@@H:1]([C@H](CP)[SiH2]N)[CH2:2][SH:3] → C[CH2:1]C(CP)[SiH2]N.[CH2:2]=[S:3] (fragmentation): broken C1-C2, S3-H4; formed C1-H4; barrier 76.3 ± 0.6 kcal/mol

C[C@H](CS)[C@H:1](C[PH2:2])[SiH2:3]N → CC(CS)[CH2:1]C[PH:2][SiH2:3]N (rearrangement): broken C1-Si3, P2-H4; formed C1-H4, P2-Si3; barrier 78.8 ± 0.6 kcal/mol

C[C@H](CS)[C@@H]([SiH2][NH2:3])[CH2:1][PH2:2] → C[C@H](CS)[C@@H]([SiH2][NH:3][PH2:2])[CH3:1] (rearrangement): broken C1-P2, N3-H4; formed C1-H4, P2-N3; barrier 99.3 ± 0.6 kcal/mol

C=C(C)[N:1](C(C)N(C)C)[OH:2] → C=C(C)[NH+:1](C(C)N(C)C)[O-:2] (rearrangement): broken O2-H3; formed N1-H3; barrier 53.4 ± 0.7 kcal/mol

CC(N(C)C)[N:3]([C:2](C)=[CH2:1])[OH:4] → C[C@@H](N(C)C)[N:3]1[CH2:1][C@@:2]1(C)[OH:4] (rearrangement): broken N3-O4; formed C1-N3, C2-O4; barrier 62.1 ± 2.2 kcal/mol

C=C(C)[N:1]([OH:2])[CH:3](C)N(C)C → C=C(C)/[N:1]=[C:3](\C)N(C)C.[OH2:2] (loss of water): broken N1-O2, C3-H4; formed O2-H4; barrier 63.0 ± 0.7 kcal/mol

C=[C:1]([CH3:2])[N:3](C(C)N(C)C)[OH:4] → C=[C:1]=[N:3]C(C)N(C)C.[CH3:2][OH:4] (loss of methanol): broken C1-C2, N3-O4; formed C2-O4; barrier 106.8 ± 2.1 kcal/mol

CC(C)(F)C(C(Cl)=[O:2])=[C:1]=O → CC(C)(F)C1=C(Cl)[O:2][C:1]1=O (ring closure (ring of 4)): formed C1-O2; barrier 26.9 ± 0.7 kcal/mol

C[C:1](C(=C=O)C(=O)Cl)([CH3:2])[F:3] → C[C:1](C(=C=O)C(=O)Cl)=[CH2:2].[FH:3] (loss of hydrogen fluoride): broken C1-F3, C2-H4; formed F3-H4; barrier 56.8 ± 0.7 kcal/mol

C[C:1](F)([CH3:2])[C:3](=C=O)C(Cl)=[O:4] → C[C:1](F)=[CH2:2].O=C=[C:3]=C(Cl)[OH:4] (fragmentation): broken C1-C3, C2-H5; formed O4-H5; barrier 69.2 ± 0.7 kcal/mol

C[C:2](F)(C(C(=O)Cl)=[C:3]=O)[CH3:1] → C/[C:2](F)=C(/C(=O)Cl)[C:3](=O)[CH3:1] ([1,3] shift of a group): broken C1-C2; formed C1-C3; barrier 75.2 ± 0.7 kcal/mol

CC(F)([CH3:1])[C:2](C(=O)Cl)=[C:3]=O → C[C@]1(F)[CH2:1][C:3](=O)[C@@H:2]1C(=O)Cl (rearrangement): broken C1-H4; formed C1-C3, C2-H4; barrier 84.2 ± 0.7 kcal/mol